Computed reactions, easiest found (gas phase, no zero-point energy; products apart; closed-shell steps only)

**CC(=O)C=[OH+]**
1. CC(=[OH+])C=O; reaction energy -0.24 ± 0.01 eV, Ea = 0.11 ± 0.01 eV
2. CC(O)=C=[OH+]; reaction energy +1.19 ± 0.01 eV, Ea = 2.62 ± 0.01 eV
3. C=C1OC1[OH2+]; reaction energy +1.84 ± 0.01 eV, Ea = 2.98 ± 0.01 eV
4. C=C(O)C=[OH+]; reaction energy -0.44 ± 0.01 eV, Ea = 3.06 ± 0.02 eV

**ClCOC1=CCCC1**
1. ClCO[C@H]1[C@H]2CC[C@H]21; reaction energy +1.39 ± 0.02 eV, Ea = 3.73 ± 0.03 eV
2. C=C/C(=C\C)OCCl; reaction energy +0.77 ± 0.02 eV, Ea = 3.82 ± 0.02 eV
3. C1=CCCC1.O=CCl; reaction energy +0.25 ± 0.02 eV, Ea = 4.62 ± 0.09 eV